Computed barriers for different R in [R]C=C with dimethylamine (addition) (gas phase, no zero-point energy; relative to separate molecules; lowest routes found; machine-learned potential, ±0.6 kcal/mol)

R = acetyl: C=CC(C)=O.CNC → CC(=O)C(C)N(C)C

R,barrier relative to R = H / kcal/mol,reaction energy / kcal/mol
propargyl,-1,-22
H,0,-23
cyclobutyl,+1,-21
fluoromethyl,+2,-21
ethynyl,+2,-20
2-furyl,+2,-18
formyl,+2,-19
cyanomethyl,+2,-22
acetyl,+3,-20
amino,+3,-20
dihydroxyboryl,+6,-21
(R = H: 45 kcal/mol)